Computed barriers and reaction energies (gas phase, no zero-point energy; products apart; closed-shell steps only; from a machine-learned potential, ±0.6 kcal/mol)

CC(C)C[C:1](C)([NH2:2])[NH:3]O>>CC(C)C/[C:1](C)=[N:3]/O.[NH3:2]
broken C1-N2, N3-H4; formed N2-H4
barrier 56.5 kcal/mol; ΔE 1.0 kcal/mol

CC(C)C[C:1](C)([NH2:2])[NH:3]O>>CC(C)C[C:1](C)=[NH:2].O[NH2:3]
broken C1-N3, N2-H4; formed N3-H4
barrier 63.7 kcal/mol; ΔE 16.1 kcal/mol

CC(C)[CH2:1][C:2](C)(N)[NH:3]O>>CC(C)/[CH:1]=[C:2](/C)N.O[NH2:3]
broken C1-H4, C2-N3; formed N3-H4
barrier 67.4 kcal/mol; ΔE 19.1 kcal/mol

CC(C)C[C:1](N)([CH3:2])[NH:3]O>>CC(C)C/[C:1](N)=[N:3]/O.[CH4:2]
broken C1-C2, N3-H4; formed C2-H4
barrier 84.5 kcal/mol; ΔE -1.8 kcal/mol